Easiest reactions found, calculated (electronic energies, gas phase; products apart; ±2 kJ/mol)

reaction, barrier, reaction energy (kJ/mol)
FC#COC1(F)CN1>>FC1=NC1.O=C=CF  140  -32
FC#COC1(F)CN1>>N=C(F)CC(F)=C=O  165  -289
FC#COC1(F)CN1>>FC1=CN1.O=C=CF  244  127
FC#COC1(F)CN1>>F.FC#COC1=NC1  246  98